Easiest reactions found, calculated (electronic energies, gas phase; reactants and products apart; ±2 kJ/mol)

{"reactant": "C=[N+](C)[O-].O=CCS", "reactions_kj_mol": [{"product": "CN1COC(CS)O1", "barrier": 36, "reaction_energy": -79, "type": "[3+2] cycloaddition"}, {"product": "C=[N+]([O-])CC(O)CS", "barrier": 84, "reaction_energy": -85, "type": "addition"}, {"product": "C=[N+](C)[O-].O/C=C/S", "barrier": 121, "reaction_energy": 32, "type": "hydrogen shift, carried by another molecule"}, {"product": "C=NC.O=CC[SH]=O", "barrier": 217, "reaction_energy": -25, "type": "substitution at oxygen"}, {"product": "C=NOC(CS)OC", "barrier": 245, "reaction_energy": -57}]}

---

{"reactant": "C=[N+](C)[O-].C[Si](C)(C)CS", "reactions_kj_mol": [{"product": "CN(O)CC(S)[Si](C)(C)C", "barrier": 157, "reaction_energy": -83, "type": "addition"}, {"product": "CN(O)CC[Si](C)(C)CS", "barrier": 176, "reaction_energy": -92, "type": "addition"}, {"product": "CN(CCS)O[Si](C)(C)C", "barrier": 179, "reaction_energy": -190}]}

---

{"reactant": "C=[N+](C)[O-].CS", "reactions_kj_mol": [{"product": "CSCN(C)O", "barrier": 52, "reaction_energy": -81, "type": "addition"}, {"product": "CN(O)CCS", "barrier": 179, "reaction_energy": -91, "type": "addition"}, {"product": "C=NC.C[SH]=O", "barrier": 212, "reaction_energy": -37, "type": "substitution at oxygen"}]}